[1,3] hydrogen shift: 10 computed examples (electronic energies, gas phase; closed-shell steps only; from a machine-learned potential)

barrier, reaction energy in kcal/mol
N/C(S)=N\O → NC(=S)NO: 27.8 ± 0.4, -6.3 ± 0.3
CC=C=C(CC)NN → C/C=C/C(CC)=N/N: 46.1 ± 0.6, -25.0 ± 0.6
CC(N)C(=S)C=O → C/C(N)=C(\S)C=O: 55.9 ± 2.1, -15.6 ± 0.5
CNC(=S)CC(C)F → CN/C(S)=C\C(C)F: 56.1 ± 0.6, 22.1 ± 0.6
C=C(S)C(CCC)NNC → CCCC(NNC)C(C)=S: 57.0 ± 0.7, -3.8 ± 0.7
N=C1C=NC(=S)CC1 → N=C1C=NC(S)=CC1: 58.8 ± 0.6, 4.2 ± 0.6
C=C1CN=C=C(CO)C1 → C=C1C[N+]#CC(C[O-])C1: 61.0 ± 2.1, 36.7 ± 2.1
C/C(F)=C(\S)C(Br)CO → C[C@H](F)C(=S)[C@H](Br)CO: 61.7 ± 0.6, -0.8 ± 0.6
C/C(F)=C(/CCl)C(S)C=O → C/C(F)=C(CCl)\C(S)=C\O: 69.6 ± 0.7, 1.2 ± 0.7
CCC(=O)OCON → C/C=C(/O)OCON: 74.5 ± 0.6, 23.4 ± 0.6